Computed activation energies (gas phase, no zero-point energy; relative to separate molecules; closed-shell steps only; from a machine-learned potential)

# CONC#CCl.CO[C]C1=NS1
→ CON[C]/C(Cl)=C(\OC)C1=NS1: barrier -2.1 ± 0.9 kcal/mol  (addition)

# NOCC(=O)O
→ NOC=C(O)O: barrier 55.3 ± 0.4 kcal/mol
→ NO.O=C1CO1: barrier 55.4 ± 0.4 kcal/mol
→ N.O=CC(=O)O: barrier 58.4 ± 0.4 kcal/mol  (loss of ammonia)
→ OC1(O)CON1: barrier 60.0 ± 0.4 kcal/mol
→ CON.O=C=O: barrier 81.1 ± 0.4 kcal/mol  (loss of carbon dioxide)

# C/C(O)=C\NS.CC(NF)ON
→ C[C@H](N[C@H](NS)[C@@](C)(O)F)ON: barrier 40.5 ± 2.2 kcal/mol
→ C[C@H](NF)ON[C@@H](NS)[C@H](C)O: barrier 60.2 ± 0.8 kcal/mol  (addition)

# C=CN1CN(C)C1=C
→ C#CN(C)C/N=C/C: barrier 60.8 ± 0.6 kcal/mol

# C=C=CCC#N.[BH2-]1[SH+]C12CO2
→ CC#CCC#N.OCC1=[S+][BH2-]1: barrier 36.3 ± 0.8 kcal/mol

# CC12C=C1ON=CC2
→ C#N.C=C(C)C=C=O: barrier 12.7 ± 0.6 kcal/mol  (loss of hydrogen cyanide)

# CC(=C/O)/C(C=N)=C/CCl
→ C/C(C=O)=C(\C=N)CCCl: barrier 30.8 ± 0.7 kcal/mol  ([1,5] hydrogen shift)

# C/C=C(\C=N\OC)C1NN1C
→ C/C=C(\C=N\OC)[CH-]/[NH+]=N/C: barrier 38.9 ± 0.8 kcal/mol  (ring opening)